Lowest calculated barriers found (gas phase, no zero-point energy; relative to separate molecules; from a machine-learned potential, ±3 kJ/mol)

Start: C=C1CCCN1.CC(Cl)c1ncco1
- C[C@H](Cl)C1=N[C@H](CC2=CCCN2)CO1: barrier 174 kJ/mol, reaction energy -50 kJ/mol  (addition)
Start: CC1=C=NNC=C1C
- C/C(C#N)=C(\C)C=N: barrier 16 kJ/mol, reaction energy -233 kJ/mol  (ring opening)
Start: C=C(/C=C\O)/C(C)=C1\CN1
- CC(=C\C=O)/C(C)=C1\CN1: barrier 87 kJ/mol, reaction energy -43 kJ/mol  ([1,5] hydrogen shift)
- CC1=C(/C=C\O)CCC1=N: barrier 141 kJ/mol, reaction energy -222 kJ/mol  ([1,5] shift of a group)
- C=C1C=CO[C@]2(CN2)[C@@H]1C: barrier 192 kJ/mol, reaction energy -102 kJ/mol
- C=C(/C=C\O)C(C)=C=NC: barrier 216 kJ/mol, reaction energy -67 kJ/mol
- C=C(/C=C\O)[C@]1(C)[C@@H]2CN21: barrier 285 kJ/mol, reaction energy +31 kJ/mol
- C=C(CC=O)/C(C)=C1\CN1: barrier 294 kJ/mol, reaction energy -36 kJ/mol